Partners for C=C(C)C1C=CCC1: lowest calculated barriers found (gas phase, electronic energies; relative to separate molecules; closed-shell steps only)

| partner | products | barrier (kcal/mol) | reaction energy (kcal/mol) |
|---|---|---|---|
| methylborane | C=C(C)[C@@H]1CCC[C@@H]1BC | -3.0 ± 0.7 | -30.9 ± 0.7 |
| dimethylborane | CB(C)C(C)(C)C1C=CCC1 | 9.1 ± 0.8 | -28.8 ± 0.8 |
| cyclopentadiene | C[C@@]1([C@@H]2C=CCC2)C[C@H]2C=C[C@@H]1C2 | 23.5 ± 0.5 | -24.6 ± 0.5 |
| pyridine | C=C(C)[C@@H]1CC[C@H]2[C@@H]3C=C[C@@H](N=C3)[C@H]21 | 29.5 ± 1.0 | -6.1 ± 1.0 |
| 1,3-butadiene | C=CC(C)C/C(C)=C1\C=CCC1 | 32.0 ± 0.5 | -27.2 ± 0.5 |
| acetic acid | C=C(C)[C@@H]1CCC[C@H]1OC(C)=O | 33.4 ± 0.5 | -15.3 ± 0.5 |
| furan | C=C(C)[C@@H]1CC=C[C@@H]1[C@H]1CC=CO1 | 41.8 ± 0.5 | -7.3 ± 0.5 |
| hydrogen sulfide | CC(C)(S)C1C=CCC1 | 43.8 ± 0.6 | -21.1 ± 0.6 |
| hydrazine | CC(C)(NN)C1C=CCC1 | 50.3 ± 0.7 | -21.0 ± 0.7 |
| methyl hydroperoxide | C=C(C)[C@@H]1CC[C@@H](OOC)C1 | 52.0 ± 0.4 | -20.1 ± 0.4 |